Calculated reaction path (gas phase, electronic energies; ±1.3 kcal/mol)

C/N=C\N=C/C#N → C=N/C=N\CC#N ([1,5] hydrogen shift)

Reactant (Å):
C -0.6 -1.4 0.8
N -0.5 -1.4 -0.7
C -0.5 -0.3 -1.3
N -0.7 1.0 -0.8
C 0.2 1.6 -0.1
C 1.5 1.0 0.2
N 2.6 0.6 0.4
H 0.4 -1.7 1.2
H -1.3 -2.1 1.0
H -0.9 -0.4 1.2
H -0.4 -0.3 -2.4
H 0.1 2.6 0.3

Transition state (Å), 29.9 kcal/mol above it:
C -0.5 -1.3 0.6
N -0.7 -1.3 -0.8
C -0.5 -0.3 -1.5
N -0.3 1.0 -1.1
C 0.0 1.1 0.2
C 1.4 0.9 0.6
N 2.5 0.6 0.8
H 0.6 -1.4 0.9
H -1.2 -1.8 1.2
H -0.5 0.0 0.9
H -0.6 -0.4 -2.6
H -0.3 2.0 0.7

Product (Å), at -2.3 kcal/mol:
C -0.0 -1.9 0.1
N -0.9 -1.1 -0.3
C -0.5 -0.2 -1.3
N -0.2 1.0 -1.1
C -0.2 1.4 0.3
C 1.0 1.0 1.0
N 1.9 0.6 1.5
H 1.0 -2.0 -0.2
H -0.3 -2.7 0.9
H -1.1 1.0 0.9
H -0.6 -0.5 -2.3
H -0.3 2.5 0.4

Changing bonds at start, saddle and product (Å; atoms numbered as listed): C1-H10 1.09, 1.36, 3.25; C5-H10 2.69, 1.39, 1.09


COC(=S)C1=C(F)N2C=C1O2 → COC(=S)C1=C(F)N=CC1=O (ring opening)

Reactant (Å):
C 0.6 2.8 -0.7
O 0.0 1.6 -0.2
C 0.7 0.5 -0.4
S 2.1 0.3 -1.1
C -0.0 -0.7 0.2
C 0.3 -2.0 0.4
F 1.3 -2.7 0.1
N -0.8 -2.6 1.2
C -1.9 -1.9 0.5
C -1.3 -0.7 1.0
O -0.9 -1.4 2.2
H -0.1 3.6 -0.5
H 1.6 3.0 -0.2
H 0.8 2.7 -1.8
H -2.3 -2.2 -0.5

Transition state (Å), 2.2 kcal/mol above it:
C 0.7 2.8 -0.6
O 0.0 1.6 -0.2
C 0.7 0.5 -0.4
S 2.2 0.3 -1.1
C -0.0 -0.6 0.1
C 0.3 -1.9 0.3
F 1.4 -2.6 0.0
N -0.8 -2.7 1.0
C -1.9 -2.0 0.4
C -1.4 -0.7 0.9
O -1.0 -1.4 2.1
H -0.0 3.6 -0.3
H 1.6 3.0 -0.1
H 0.9 2.8 -1.7
H -2.6 -2.4 -0.3

Product (Å), at -161.1 kcal/mol:
C 0.9 2.8 -0.1
O 0.2 1.5 0.0
C 0.8 0.4 -0.3
S 2.4 0.3 -0.8
C -0.0 -0.7 -0.1
C 0.1 -2.0 -0.5
F 1.0 -2.5 -1.3
N -1.0 -2.9 -0.2
C -1.8 -2.2 0.5
C -1.3 -0.8 0.7
O -1.9 0.1 1.3
H 0.2 3.5 0.3
H 1.8 2.7 0.6
H 1.2 2.9 -1.1
H -2.7 -2.6 0.9

Bond lengths, start to saddle to product (Å; atoms in order): N8-O11 1.56, 1.73, 3.46


CC[C@H]1C[C@@H]2[C@H](N)[C@H]12 → CCC1CC=C(N)C1

Reactant (Å):
C 2.4 -0.8 1.1
C 1.5 -1.1 -0.1
C 0.5 -0.0 -0.3
C -0.5 -0.3 -1.5
C -1.7 -0.4 -0.5
C -1.8 0.9 0.3
N -1.5 2.2 -0.4
C -0.7 -0.0 0.7
H 1.8 -0.7 2.0
H 3.1 -1.6 1.3
H 3.0 0.1 1.0
H 2.1 -1.2 -1.0
H 1.0 -2.0 0.0
H 0.9 1.0 -0.4
H -0.3 -1.3 -1.9
H -0.6 0.4 -2.3
H -2.5 -1.1 -0.5
H -2.6 0.9 1.0
H -1.2 2.9 0.3
H -2.3 2.5 -0.9
H -0.6 -0.5 1.7

Transition state (Å), 51.4 kcal/mol above it:
C 2.6 -0.7 1.0
C 1.5 -1.2 -0.0
C 0.5 -0.1 -0.4
C -0.5 -0.5 -1.5
C -1.6 0.5 -1.3
C -1.6 0.9 0.1
N -2.3 2.0 0.6
C -0.3 0.5 0.7
H 2.1 -0.4 1.9
H 3.3 -1.5 1.2
H 3.1 0.2 0.6
H 2.0 -1.5 -0.9
H 1.0 -2.0 0.4
H 1.1 0.8 -0.9
H -0.9 -1.5 -1.2
H -0.1 -0.6 -2.5
H -2.6 0.4 -1.8
H -1.9 -0.2 0.4
H -2.3 2.0 1.6
H -3.3 1.9 0.3
H 0.1 0.9 1.6

Product (Å), at -33.9 kcal/mol:
C 2.4 -0.9 1.0
C 1.4 -1.3 -0.0
C 0.5 -0.1 -0.4
C -0.5 -0.4 -1.6
C -1.6 0.5 -1.3
C -1.6 1.0 -0.0
N -2.4 1.9 0.6
C -0.3 0.5 0.7
H 1.9 -0.6 1.9
H 3.0 -1.8 1.3
H 3.1 -0.1 0.7
H 1.9 -1.6 -0.9
H 0.7 -2.1 0.3
H 1.2 0.7 -0.8
H -0.8 -1.4 -1.5
H -0.1 -0.2 -2.6
H -2.5 0.7 -2.0
H -0.6 -0.3 1.4
H -2.5 1.8 1.6
H -3.3 2.0 0.2
H 0.2 1.3 1.2

Bond lengths, start to saddle to product (Å; atoms in order): C5-C8 1.54, 2.39, 2.36; C6-H18 1.09, 1.17, 2.14; C8-H18 2.15, 1.73, 1.10